Isomers, calculated energies in kcal/mol (electronic energies, gas phase; best shapes found)

isomer,energy
CC1N=CCCCS1,0.0
C/C=N/C=C\CCS,11.9 ± 0.6
C=CSCCCC=N,14.6 ± 0.6
C/C=N/CCCC=S,14.8 ± 0.6
C=CNC(C)SC=C,20.4 ± 0.6

isomer,energy
CC(CS)N[N+](=O)[O-],0.0
CC(C[SH]=O)NN=O,1.4 ± 0.6
CC(CS)/N=[N+](\[O-])O,9.0 ± 0.6

isomer,energy
CC1=NC=CC1(C)C,0.0
C=C1N=CCC1(C)C,2.6 ± 0.6
C[C@@]12CC=N[C@]1(C)C2,10.6 ± 0.6

isomer,energy
CCC(CC)OCC=N,0.0
CCC(C)COCC=N,2.5 ± 0.6
CCC(C)CO/C=C/N,3.7 ± 0.6

isomer,energy
N#CC1(Cl)CCNC1,0.0
C=C(C#N)CNCCl,7.8 ± 0.6
C=C1CN(CCl)C1=N,22.7 ± 0.6
C=C(C#N)C[NH2+][CH-]Cl,67.8 ± 0.6

isomer,energy
C[C@@H]1C=NN2CC[C@@H]2C1,0.0
CC1C=NNC2(CC2)C1,0.1 ± 0.6
C[C@@H]1C[C@@H]2CCN=N[C@@H]21,6.0 ± 0.6
CC(C=[N+]=[N-])CC1CC1,16.9 ± 0.6

isomer,energy
CO[C@@]1(C)C[C@@H](Br)C1=O,0.0
CO[C@@]1(C)C[C@]1(Br)C=O,7.8 ± 0.6
COC1(C)CC(Br)=C1O,10.8 ± 0.6

isomer,energy
C#CN=C=C=CC,0.0
C#CNC#CC=C,2.5 ± 0.5
C=CC1=C=[NH+][C-]=C1,23.9 ± 2.1
C=C=C=C=[NH+][C-]=C,43.8 ± 0.6

isomer,energy
C#CC(C)(F)/C=C/C,0.0
C=C[C@@H]1C(=C)[C@]1(C)F,5.9 ± 0.6
C=C[C@@H]1C(=C)[C@@]1(C)F,6.2 ± 0.6

isomer,energy
CC(C)=C1CNNC1=O,0.0
CC(C)=C1CNN=C1O,6.2 ± 0.6
C=C(C)C1=C(O)NNC1,20.8 ± 0.6